Computed reactions and their energies (electronic energies, gas phase; reactants and products apart; closed-shell steps only; machine-learned potential)

reaction, reaction energy (kJ/mol)
CN=[N+]=[N-].N#C/C=C/C=O >> CN1N=N[C@@H](C=O)[C@@H]1C#N  -93 ± 3
CN=[N+]=[N-].N#C/C=C/C=O >> CN1N=N[C@@H](C#N)[C@@H]1C=O  -80 ± 3
CN=[N+]=[N-].N#C/C=C/C=O >> CN1N=NOC1/C=C/C#N  15 ± 3
Br.N#C/C=C/CO >> N=C(Br)/C=C/CO  -25 ± 2
Br.N#C/C=C/CO >> N#CCC(Br)CO  -90 ± 2
Br.N#C/C=C/CO >> N#CC(Br)CCO  -69 ± 2
Br.N#C/C=C/CO >> OCCC1N=C1Br  95 ± 2
Nc1ccc(C(C=O)c2ccccc2)cc1 >> Nc1ccc(/C(=C/O)c2ccccc2)cc1  5 ± 5
C=CCC(COC)c1ccccc1 >> C=CCC1C=CC=C/C1=C/COC  127 ± 2
C=CCC(COC)c1ccccc1 >> COCC1=C2C=CC=CC2CCC1  33 ± 3
C=CCC(COC)c1ccccc1 >> COC[C@@]1(c2ccccc2)C[C@H]1C  13 ± 2
C=CCC(COC)c1ccccc1 >> C.C=CCC(C=O)c1ccccc1  -8 ± 2